Computed reactions and their energies (gas phase, no zero-point energy; products apart; machine-learned potential, ±0.5 kcal/mol)

reaction, reaction energy (kcal/mol)
CN(CS)C(N)O>>C[NH+](C[S-])C(N)O,+13.3
CN(CS)C(N)O>>CNCS.NC=O,0.0
CN(CS)C(N)O>>CN(C=O)CS.N,-6.2
CN(CS)C(N)O>>CN(C=N)CS.O,+3.0